Calculated relative energies of isomers, kcal/mol (gas phase, no zero-point energy; best shapes found; ±0.6 kcal/mol)

isomer,energy
CC[C@]12C[C@H](S)[C@H](OS1)O2,0
CCC1(CC=S)OCOS1,17
CC/C(=C/C=S)OCOS,28

isomer,energy
CC(=O)NC1=COCC=C1,0
C=C/C=C(\C=O)NC(C)=O,0
C=C=C/C(=C\O)NC(C)=O,21

isomer,energy
CC1=NCOCC1F,0
CC1=C(F)COCN1,4
C=NC(C)(O)C(=C)F,13
C/N=C(C)\C(F)=C\O,13
C=C(F)/C(C)=N\CO,13
C=N/C(C)=C(/F)CO,14
CC1=NCC1(F)CO,15
C=N[C@H](C)[C@]1(F)CO1,24
C=N[C@]1(C)[C@@H](F)[C@H]1O,33

isomer,energy
O=C1CC=CC1F,0
C=C/C=C(/F)C=O,16
FC1=COCC=C1,17
C/C=C\C(F)=C=O,30